Computed reactions, easiest found (electronic energies, gas phase; products apart; ±0.6 kcal/mol)

Reactions of O=C1NC(=O)C(O)N1
→ O=C1N[C@@H]2O[C@]2(O)N1: barrier 46.0 kcal/mol, ΔE 31.9 kcal/mol
→ NC(=O)NC(=O)C=O: barrier 54.1 kcal/mol, ΔE 14.5 kcal/mol
→ O=C1N=C(O)NC1O: barrier 54.9 kcal/mol, ΔE 17.8 kcal/mol  ([1,3] hydrogen shift)
→ O=C1NC(O)=NC1O: barrier 57.7 kcal/mol, ΔE 18.1 kcal/mol  ([1,3] hydrogen shift)
→ O=C1N=C(O)C(O)N1: barrier 59.0 kcal/mol, ΔE 15.8 kcal/mol  ([1,3] hydrogen shift)
→ O.O=C1C=NC(=O)N1: barrier 60.2 kcal/mol, ΔE 23.3 kcal/mol  (loss of water)
→ N=C(O)NC(=O)C=O: barrier 69.5 kcal/mol, ΔE 21.9 kcal/mol
→ NC(=O)C(O)N=C=O: barrier 76.1 kcal/mol, ΔE 12.8 kcal/mol